Substituent effects on [R]C1=CC(=O)OC1=O with water (addition), computed (gas phase, electronic energies; relative to separate molecules; lowest routes found; from a machine-learned potential)

R = trifluoromethyl: O.O=C1C=C(C(F)(F)F)C(=O)O1 → O=C1C=C(C(F)(F)F)C(O)(O)O1

barrier, reaction energy (kJ/mol)
R = carboxymethyl, 170 ± 2, -17 ± 2
R = trifluoromethyl, 171 ± 4, -16 ± 4
R = hydroxy, 172 ± 2, -8 ± 2
R = silyl, 172 ± 3, -11 ± 3
R = H, 173 ± 1, -12 ± 1